Isomers, calculated energies in kJ/mol (gas phase, electronic energies; best shapes found; ±2 kJ/mol)

| isomer | energy |
|---|---|
| CC(N)=C1C=CC(=[NH2+])C=C1 | 0 |
| CC(=[NH2+])C1=CCC(=N)C=C1 | 172 |
| CC(=N)C1=C[CH+]C(N)=CC1 | 223 |

| isomer | energy |
|---|---|
| C=C/C=C/SCC | 0 |
| C=C/C=C/CCS | 3 |
| C/C=C\C1CCS1 | 4 |
| C=C/C=C\CCS | 4 |

| isomer | energy |
|---|---|
| C=CCN=C=CC#N | 0 |
| CC1CN1C#CC#N | 87 |
| CC12CN1C2=C=C=N | 237 |
| C[C@@H]1[C@H]2C(=C=C=N)N12 | 245 |

| isomer | energy |
|---|---|
| CC/C(O)=[N+](\N)[BH2-]/C(C)=C(\C)S | 0 |
| CC/C(O)=[N+]1/[BH2-][C@@](C)([C@H](C)S)N1 | 26 |
| CCC(=O)[N+]1(N)[BH2-]C1(C)C(C)S | 60 |

| isomer | energy |
|---|---|
| C/C=C\OC(C)C(=N)CC | 0 |
| C=C[C@@H]1O[C@H](C)[C@@]1(N)CC | 27 |
| CC[C@@]12N[C@H](C)[C@@H]1O[C@@H]2C | 63 |

| isomer | energy |
|---|---|
| COC(C)=C=CC(C)C(C)=O | 0 |
| COC(C)=C=C/C(C)=C(\C)O | 25 |
| C=C(O)C(C)C=C=C(C)OC | 48 |